Calculated reactions and barriers (gas phase, no zero-point energy; products apart; machine-learned potential)

reactant: O[CH2:4][O:3][NH:2]C#[N:1]
product: C(=[NH:1])=[NH:2].O[CH:4]=[O:3]
bonds: broken N2–O3, C4–H5; formed N1–H5
barrier: 130 ± 2 kJ/mol
reaction energy: -197 ± 2 kJ/mol

reactant: N#CN[O:1][CH2:2][OH:3]
product: N#CN[OH:1].[CH2:2]=[O:3]
bonds: broken O1–C2, O3–H4; formed O1–H4
barrier: 227 ± 2 kJ/mol
reaction energy: +76 ± 2 kJ/mol

---

reactant: C/[CH:2]=C(\Cl)C(O)=[CH2:1]
product: C[CH:2]1C(Cl)=C(O)[CH2:1]1
bonds: formed C1–C2
barrier: 172 ± 2 kJ/mol
reaction energy: +27 ± 2 kJ/mol

reactant: OC(/C(Cl)=C/[CH3:2])=[CH2:1]
product: O/C(=C(\Cl)C=[CH2:2])[CH3:1]
bonds: broken C2–H3; formed C1–H3
barrier: 300 ± 2 kJ/mol
reaction energy: -15 ± 2 kJ/mol

reactant: C/C=C(\Cl)[C:2](=[CH2:1])[OH:3]
product: C/C=C(\Cl)[C:2]#[CH:1].[OH2:3]
bonds: broken C1–H4, C2–O3; formed O3–H4
barrier: 351 ± 2 kJ/mol
reaction energy: +134 ± 2 kJ/mol

---

reactant: CCC(/C=[CH:1]/C)=[C:2]=NC
product: CCC1=C[CH:1](C)/[C:2]1=N/C
bonds: formed C1–C2
barrier: 142 ± 3 kJ/mol
reaction energy: -13 ± 3 kJ/mol

reactant: CCC(=C=[N:2][CH3:3])/C=[CH:1]/C
product: CC/C(C#[N:2])=C/[CH:1](C)[CH3:3]
bonds: broken N2–C3; formed C1–C3
barrier: 186 ± 9 kJ/mol
reaction energy: -142 ± 3 kJ/mol

reactant: CN=[C:2]=C(/C=[CH:1]/C)[CH2:3]C
product: C/N=[C:2]1\C(=C\[CH2:1]C)[CH:3]1C
bonds: broken C3–H4; formed C1–H4, C2–C3
barrier: 296 ± 3 kJ/mol
reaction energy: +86 ± 3 kJ/mol